Computed reactions, easiest found (electronic energies, gas phase; reactants and products apart; ±0.6 kcal/mol)

**NC1=CCO1.SC1CCSC1**

| product | barrier (kcal/mol) | reaction energy (kcal/mol) |
|---|---|---|
| N=C=CCO.SC1CCSC1 | 33.9 | -4.2 |

**CC/C(P)=C(/C)SNC**

| product | barrier (kcal/mol) | reaction energy (kcal/mol) |
|---|---|---|
| C=N.CCC(P)C(C)=S | 43.2 | 10.6 |
| C=C=C(P)CC.C[NH2+][S-] | 55.4 | 49.4 |